Easiest reactions found, calculated (gas phase, no zero-point energy; relative to separate molecules; products apart, ions in contact; closed-shell steps only)

reaction, barrier, reaction energy (kcal/mol)
C[C@@]1(F)N=C(F)[C@]1(C)P -> C/C(F)=N\C(F)=C(\C)P | 33.0 ± 0.7 | -4.1 ± 0.6
CCC1=NSCC1(Cl)SNO -> CC[C@]12NSC[C@@]1(Cl)S2.N=O | 44.4 ± 0.8 | 32.1 ± 0.8
CCC1=NSCC1(Cl)SNO -> CCC1=NSCC1(S)Cl.N=O | 61.1 ± 0.8 | 23.7 ± 0.8
CCC1=NSCC1(Cl)SNO -> C/C=C1/NSCC1(Cl)SNO | 78.3 ± 0.8 | 15.1 ± 0.8
FC1=C(N2OO2)C=CO1.O=C1CSC1=S -> FC1=C(N2OO2)[C@H]2OC3=C(SC3)S[C@H]2O1 | 27.8 ± 1.1 | 5.9 ± 1.1
FC1=C(N2OO2)C=CO1.O=C1CSC1=S -> F[C@]12OC=C[C@@]1(N1OO1)OC1=C(SC1)S2 | 33.1 ± 1.1 | 3.3 ± 1.1
FC1=C(N2OO2)C=CO1.O=C1CSC1=S -> FC1OC=CC1=[N+]1OO1.[O-]C1=CSC1=S | 49.3 ± 2.3 | 43.3 ± 2.3
FC1=C(N2OO2)C=CO1.O=C1CSC1=S -> F[C@]1(OC2=CSC2=S)OC=C[C@@H]1N1OO1 | 52.0 ± 1.1 | 6.0 ± 1.1
S=CC1CCCO1 -> C=CCO/C=C\S | 57.4 ± 0.5 | 17.8 ± 0.5
S=CC1CCCO1 -> S/C=C1\CCCO1 | 57.8 ± 0.5 | -5.6 ± 0.5
S=CC1CCCO1 -> OCCCC=C=S | 69.1 ± 0.5 | 10.6 ± 0.5
S=CC1CCCO1 -> C=CCC(O)C=S | 85.1 ± 0.5 | 6.6 ± 0.5
S=CC1CCCO1 -> OCC/C=C\C=S | 88.6 ± 0.5 | 6.1 ± 0.5
C=C(N)OC(C)(Br)CC -> Br.C=C(N)O/C(C)=C/C | 31.1 ± 0.7 | 20.0 ± 0.7
C=C(N)OC(C)(Br)CC -> C/C=C(/C)Br.CC(N)=O | 41.6 ± 0.7 | -9.1 ± 0.6
C=C(N)OC(C)(Br)CC -> C=C(Br)CC.CC(N)=O | 41.7 ± 0.6 | -6.5 ± 0.6
C=C(N)OC(C)(Br)CC -> C/C=C(\C)Br.CC(N)=O | 43.2 ± 0.6 | -7.7 ± 0.6
C=C(N)OC(C)(Br)CC -> Br.C#CN.CCC(C)=O | 45.5 ± 0.7 | 45.0 ± 0.6
C=C(N)OC(C)(Br)CC -> C=C(N)OC(CC)CBr | 60.6 ± 0.7 | 0.8 ± 0.6
C=C(N)OC(C)(Br)CC -> C=C=N.CCC(C)(O)Br | 61.5 ± 0.6 | 21.0 ± 0.6
C=C(N)OC(C)(Br)CC -> C=C(Br)CC.C=C(N)O | 65.8 ± 0.6 | 17.2 ± 0.6
C=C1CC(C)NC(=C)PN1 -> CC1CC(=N)CCC(=P)N1 | 43.1 ± 0.7 | -2.6 ± 0.7
C=C1CC(C)NC(=C)PN1 -> C=C1CC(C)N=C(C)PN1 | 65.7 ± 0.7 | -2.8 ± 0.7
C=C1CC(C)NC(=C)PN1 -> C=C(C)NPC(=C)/N=C/C | 103.7 ± 0.7 | 12.5 ± 0.7